Calculated reactions, lowest barriers found (electronic energies, gas phase; products apart; closed-shell steps only; machine-learned potential, ±0.8 kcal/mol)

From CC(C)(O)CC(C)(Br)C=C=N

| product | reaction energy (kcal/mol) | barrier (kcal/mol) |
|---|---|---|
| CC1(C)C[C@](C)(Br)[C@@H](C=N)O1 | -18.6 | 60.4 |
| CC(C)(O)C[C@](C)(Br)[C@@H]1C=N1 | 16.5 | 65.6 |
| C=C(C)CC(C)(Br)C=C=N.O | 14.8 | 70.6 |
| CC(C)(Br)C=C=N.CC(C)=O | 6.8 | 85.0 |
| C.CC(=O)CC(C)(Br)C=C=N | 6.7 | 90.8 |